Calculated barriers (gas phase, electronic energies; closed-shell steps only)

Start: CPCCC(F)C#N
  CPC/C=C/C#N.F   activation energy 280 ± 2 kJ/mol
  C=CPC.N=C=CF   activation energy 304 ± 2 kJ/mol
  CP1CCC(F)C1=N   activation energy 319 ± 2 kJ/mol
  CP1CCC1C#N.F   activation energy 320 ± 9 kJ/mol
  CP[C@H]1C[C@H](F)[C]N1   activation energy 354 ± 3 kJ/mol

---

Start: C=C1NC(=N)/C1=C/C
  C=CC1=C(C)NC1=N   activation energy 195 ± 2 kJ/mol
  C=C([NH-])/C(C#[NH+])=C\C   activation energy 242 ± 9 kJ/mol
  C=C(N)/C(C#N)=C\C   activation energy 285 ± 9 kJ/mol

---

Start: [BH3-]/[NH+]=C(/C)CC(C)=O
  BNC(C)CC(C)=O   activation energy 116 ± 2 kJ/mol
  BN=C(C)CC(C)=O.[H][H]   activation energy 204 ± 2 kJ/mol
  CC1=[NH+][BH2-]C(C)(O)C1   activation energy 238 ± 3 kJ/mol
  [BH3-]/[NH+]=C(C)\C=C(\C)O   activation energy 266 ± 2 kJ/mol
  C=C=O.[BH3-][NH2+]C(=C)C   activation energy 270 ± 2 kJ/mol
  CC(=O)CC1(C)[BH2-][NH2+]1   activation energy 330 ± 2 kJ/mol